Computed reactions, easiest found (electronic energies, gas phase; relative to the pair in contact; products in contact; machine-learned potential)

reaction, reaction energy, barrier (kcal/mol)
C#CCCOCOC.[Cl-]>>C#CCCCl.COC[O-],31.1 ± 0.6,40.8 ± 0.6
C#CCCOCOC.[Cl-]>>C#CCC[O-].COCCl,39.5 ± 0.6,47.5 ± 0.6
C#CCCOCOC.[Cl-]>>C#CCCOCCl.C[O-],46.2 ± 0.6,55.3 ± 0.6
C#CCCOCOC.[Cl-]>>COCOCCCl.[C-]#C,53.6 ± 0.7,65.0 ± 0.6
C#CCCOCOC.[Cl-]>>C#CCCOC[O-].CCl,32.3 ± 0.6,77.9 ± 0.6
C#CCCOCOC.[Cl-]>>C#C.C=COCOC.[Cl-],21.3 ± 0.7,91.7 ± 0.6
COCOC.O=N[O-]>>COC[O-].CON=O,25.7 ± 0.6,36.5 ± 0.7
COCOC.O=N[O-]>>COCOCN([O-])O,24.3 ± 0.6,69.0 ± 0.6
COCOC.O=N[O-]>>COC[O-].C[N+](=O)[O-],18.0 ± 0.6,70.9 ± 0.6
COCOC.O=N[O-]>>COCON=O.C[O-],38.7 ± 0.6,78.0 ± 0.6
COCOCS(C)=O.[Br-]>>CBr.CS(=O)COC[O-],36.4 ± 0.7,42.6 ± 0.7
COCOCS(C)=O.[Br-]>>COCOCBr.CS[O-],41.4 ± 0.7,48.6 ± 0.7
COCOCS(C)=O.[Br-]>>CBr.COCOCS[O-],34.2 ± 0.7,49.0 ± 0.6
COCOCS(C)=O.[Br-]>>CS(=O)COCBr.C[O-],53.4 ± 0.7,58.1 ± 0.6
COCOCS(C)=O.[Br-]>>COCBr.CS(=O)C[O-],37.4 ± 0.7,64.6 ± 0.6
COCOCC(F)(F)F.[Cl-]>>COCCl.[O-]CC(F)(F)F,32.5 ± 0.7,42.1 ± 0.7
COCOCC(F)(F)F.[Cl-]>>CCl.[O-]COCC(F)(F)F,33.0 ± 0.7,43.5 ± 0.7
COCOCC(F)(F)F.[Cl-]>>COC[O-].FC(F)(F)CCl,46.9 ± 0.7,55.4 ± 0.7
COCOCC(C)C.[Br-]>>CC(C)CBr.COC[O-],40.4 ± 0.7,53.0 ± 0.6
COCOCC(C)C.[Br-]>>CC(C)C[O-].COCBr,49.5 ± 0.7,54.4 ± 0.6
COCOCC(C)C.[Br-]>>C=C(C)C.COCO.[Br-],1.3 ± 0.6,76.5 ± 0.6
COCOCC1CC1.[Cl-]>>CCl.[O-]COCC1CC1,35.1 ± 0.6,42.5 ± 0.7
COCOCC1CC1.[Cl-]>>COCCl.[O-]CC1CC1,40.3 ± 0.6,47.7 ± 0.6
COCOCC1CC1.[Cl-]>>C=CCCCl.COC[O-],27.1 ± 0.6,51.3 ± 0.6
COCOCC1CC1.[Cl-]>>[CH2-]CC(Cl)COCOC,57.9 ± 0.6,79.7 ± 2.2